Calculated start, saddle point and product (gas phase, electronic energies; from a machine-learned potential, ±0.7 kcal/mol)

CC1=C(S)N[C@H](C)[C@H]1Cl → CC1=C[C@@H](C)N[C@]1(S)Cl ([1,3] shift of a group)

19
reactant, positions in Å
C -0.35 1.05 -2.09
C -0.29 0.49 -0.71
C -0.20 1.13 0.47
S -0.17 2.85 0.82
N -0.07 0.29 1.59
C 0.02 -1.08 1.05
C 1.46 -1.57 1.15
C -0.41 -0.97 -0.42
Cl -2.12 -1.54 -0.68
H 0.35 0.54 -2.75
H -1.35 0.93 -2.51
H -0.10 2.11 -2.09
H -0.93 3.22 -0.22
H -0.79 0.44 2.27
H -0.65 -1.74 1.61
H 2.11 -0.90 0.60
H 1.55 -2.57 0.73
H 1.78 -1.59 2.19
H 0.19 -1.60 -1.07

19
transition state, 19 kcal/mol above the reactant
C -0.45 1.09 -2.14
C -0.12 0.47 -0.83
C -0.24 1.12 0.44
S -0.68 2.76 0.75
N -0.01 0.28 1.42
C 0.21 -1.07 0.91
C 1.55 -1.65 1.36
C 0.07 -0.84 -0.55
Cl -2.69 -1.22 -0.16
H -0.14 0.43 -2.95
H -1.54 1.21 -2.21
H 0.04 2.05 -2.29
H -0.94 3.04 -0.53
H -0.18 0.49 2.39
H -0.64 -1.67 1.22
H 2.38 -1.02 1.02
H 1.67 -2.64 0.93
H 1.58 -1.74 2.44
H 0.15 -1.64 -1.27

19
product, 2 kcal/mol relative to the reactant
C -0.51 0.90 -2.24
C -0.28 0.26 -0.92
C -0.74 0.89 0.37
S -0.38 2.64 0.63
N -0.08 0.14 1.36
C 0.29 -1.18 0.84
C 1.63 -1.63 1.39
C 0.28 -0.91 -0.63
Cl -2.61 0.68 0.40
H -0.18 0.25 -3.04
H -1.58 1.11 -2.38
H 0.02 1.85 -2.31
H -1.38 3.12 -0.12
H -0.53 0.16 2.27
H -0.48 -1.93 1.08
H 2.39 -0.91 1.14
H 1.90 -2.60 0.98
H 1.58 -1.73 2.48
H 0.68 -1.61 -1.35

Bond lengths, start to saddle to product (Å; atoms in order): C8–Cl9 1.83, 2.82, 3.46; C3–Cl9 3.48, 3.44, 1.88


C=NC#C[C@@H](C)[C@@H]1OB1C → CN=C=C1C[C@H]1[C@@H]1OB1C

20
reactant, positions in Å
C 1.31 0.92 -4.18
N 1.15 1.42 -3.01
C 0.86 0.60 -1.98
C 0.58 -0.04 -1.00
C 0.28 -0.80 0.22
C 1.41 -1.79 0.54
C 0.07 0.18 1.36
O -0.45 -0.49 2.62
B -1.25 0.42 2.05
C -2.64 1.05 2.28
H 1.22 -0.15 -4.38
H 1.54 1.59 -4.99
H -0.64 -1.36 0.06
H 1.17 -2.32 1.47
H 2.35 -1.25 0.68
H 1.53 -2.51 -0.26
H 0.95 0.78 1.58
H -2.54 2.12 2.43
H -3.26 0.92 1.39
H -3.16 0.62 3.14

20
transition state, 79 kcal/mol above the reactant
C 1.79 -0.21 -3.13
N 1.63 1.14 -2.85
C 0.61 1.22 -2.06
C -0.08 0.74 -1.15
C -0.08 -0.27 -0.06
C 1.23 -0.90 -0.42
C -0.11 0.36 1.30
O -0.26 -0.64 2.43
B -1.26 0.23 2.28
C -2.64 0.55 2.90
H 0.93 -0.75 -3.53
H 2.73 -0.45 -3.63
H -0.91 -0.96 -0.17
H 1.27 -1.97 -0.58
H 2.11 -0.45 0.02
H 1.75 -0.68 -1.95
H 0.73 1.04 1.49
H -2.67 1.59 3.24
H -3.42 0.45 2.15
H -2.87 -0.10 3.74

20
product, 6 kcal/mol relative to the reactant
C 1.03 0.19 -3.95
N 1.29 0.81 -2.65
C 1.24 0.16 -1.62
C 1.19 -0.47 -0.49
C 0.39 -0.79 0.71
C 1.87 -1.15 0.62
C -0.03 0.34 1.57
O -0.42 -0.08 2.99
B -1.38 0.45 2.25
C -2.88 0.80 2.37
H 0.17 0.69 -4.40
H 1.89 0.36 -4.59
H -0.31 -1.62 0.63
H 2.13 -2.19 0.50
H 2.55 -0.57 1.23
H 0.83 -0.88 -3.87
H 0.68 1.16 1.59
H -3.01 1.88 2.35
H -3.44 0.41 1.52
H -3.32 0.41 3.29

Changing bonds at start, saddle and product (Å; atoms numbered as listed): C6–H16 1.09, 1.63, 4.61; C1–H16 5.21, 1.27, 1.09; C4–C6 2.47, 2.23, 1.47


C=C(O)OC1[SiH2]NS/C1=N\O → O=C(O)CN(O)C1=C[SiH2]NS1 ([3,3] sigmatropic shift)

19
reactant, positions in Å
C -1.82 -1.09 1.74
C -1.75 -0.33 0.66
O -2.43 0.82 0.43
O -0.99 -0.67 -0.41
C -0.11 0.38 -0.90
Si 0.87 -0.46 -2.29
N 1.98 -1.34 -1.27
S 2.42 -0.32 0.04
C 0.96 0.68 0.11
N 0.82 1.66 0.92
O 1.95 1.74 1.76
H -1.19 -1.96 1.82
H -2.53 -0.87 2.53
H -2.80 1.13 1.26
H -0.67 1.28 -1.12
H 0.07 -1.37 -3.11
H 1.60 0.54 -3.07
H 1.61 -2.21 -0.91
H 1.76 2.51 2.30

19
transition state, 28 kcal/mol above the reactant
C -1.14 -0.40 1.81
C -1.73 -0.36 0.55
O -2.82 0.43 0.33
O -1.22 -0.89 -0.46
C 0.11 0.65 -1.12
Si 0.92 -0.39 -2.43
N 1.88 -1.38 -1.36
S 2.27 -0.50 0.06
C 0.88 0.62 0.04
N 0.49 1.29 1.12
O 1.44 1.10 2.13
H -0.30 -1.06 1.95
H -1.58 0.08 2.67
H -3.08 0.86 1.15
H -0.69 1.38 -1.19
H 0.00 -1.23 -3.22
H 1.77 0.43 -3.30
H 1.39 -2.22 -1.08
H 1.15 1.71 2.81

19
product, -21 kcal/mol relative to the reactant
C -1.33 -0.37 1.46
C -2.43 0.52 0.90
O -2.09 1.81 0.72
O -3.53 0.11 0.68
C 0.02 -0.35 -1.09
Si 1.21 -0.27 -2.48
N 2.68 -0.23 -1.52
S 2.39 0.14 0.12
C 0.64 -0.09 0.08
N -0.01 0.22 1.29
O 0.83 -0.13 2.40
H -1.42 -1.36 1.00
H -1.50 -0.46 2.53
H -1.14 1.88 0.91
H -1.06 -0.45 -1.14
H 1.27 -1.43 -3.39
H 1.04 0.95 -3.30
H 3.20 -1.10 -1.56
H 0.97 0.71 2.85

Bond lengths, start to saddle to product (Å; atoms in order): O4–C5 1.45, 2.14, 3.99; C1–N10 3.90, 2.44, 1.46